Computed reactions, easiest found (gas phase, electronic energies; products apart)

**C=C(C)C(=N)OCCC**
  C=C(C)C(N)=O.C=CC   Ea = 50.9 ± 0.6 kcal/mol   ΔE 4.6 ± 0.6 kcal/mol
**F/C=C1\NCS1**
  C=[NH+]/C([S-])=C\F   Ea = 26.8 ± 0.4 kcal/mol   ΔE 9.1 ± 0.4 kcal/mol
  FC=C=[NH+]C[S-]   Ea = 58.0 ± 2.0 kcal/mol   ΔE 45.5 ± 0.5 kcal/mol
  FC1=CSCN1   Ea = 92.3 ± 0.5 kcal/mol   ΔE -19.0 ± 0.4 kcal/mol